[4+2] cycloaddition, calculated (electronic energies, gas phase; relative to separate molecules; closed-shell steps only; from a machine-learned potential, ±4 kJ/mol)

barrier, reaction energy in kJ/mol
Nc1ccccc1.O=C1C=CC(=O)N1 → N[C@]12C=C[C@H](C=C1)[C@@H]1C(=O)NC(=O)[C@@H]12: 89, -9
C=CO.O=C1C=C([SiH3])C(=O)N1 → O=C1NC2=C[C@@]1([SiH3])C[C@@H](O)O2: 265, 206
N#C/C(Br)=C\F.OC1=CCC=C1 → OC1=C[C@@H]2C[C@H]1C(/C(Br)=C\F)=N2: 93, -33
C=CC=C.N=C=NCC=O → O=CC/N=C1\CC=CCN1: 152, -145
C=C=C(C)N=C.CNOCC=O → C=C1C(C)=NCOC1CONC: 90, -201
C=CO.CS(=O)(=O)C1=CC(=O)NC1=O → CS(=O)(=O)[C@@]12C=C(NC1=O)OC[C@@H]2O: 252, 200
O=C1C=CC(=O)N1.c1cc[nH]c1 → O=C1NC(=O)[C@H]2[C@@H]1[C@H]1C=C[C@@H]2N1: 74, -36
O=C1C=CC(=O)N1.c1ccncc1 → O=C1NC(=O)[C@@H]2[C@H]1[C@@H]1C=C[C@H]2N=C1: 93, -43
C#N.C=CCC1=CC(=O)NC1=O → C=CCC1=C2NC(=O)C1N=CO2: 316, 282
N#CC1=CC(=O)NC1=O.c1ccoc1 → N#C[C@@]12C=C(NC1=O)O[C@H]1C=CO[C@H]12: 290, 270
C#CC1=CC(=O)NC1=O.C=P → C#CC12C=C(NC1=O)OPC2: 173, 102
C=CC=C.N=C=NCN → N=C1CC=CCN1CN: 150, -157
C=C(C)C1=CC(=O)NC1=O.O=CO → CC1=C2C(=O)NC(=O)[C@@H]2O[C@@H](O)C1: 154, -33
C=CC(=C)OC.CC1=CC(=O)NC1=O → COC1=CC[C@@H]2C(=O)NC(=O)[C@]2(C)C1: 67, -182
C=CO.O=C1C=C(B(O)O)C(=O)N1 → O=C1NC2=C[C@@]1(B(O)O)[C@@H](O)CO2: 282, 227